Calculated reactions, lowest barriers found (electronic energies, gas phase; products apart; closed-shell steps only; from a machine-learned potential)

Start: COCc1cc(P(C)C)on1

| product | barrier (kcal/mol) | reaction energy (kcal/mol) | kind |
|---|---|---|---|
| C=C1C=C(P(C)C)ON1.C=O | 65.2 ± 0.8 | 37.1 ± 0.8 | loss of formaldehyde |
| C.C=Pc1cc(COC)no1 | 78.1 ± 2.1 | 27.0 ± 0.8 | loss of methane |
| COCC1=CC2(CP2C)ON1 | 86.8 ± 0.8 | 40.3 ± 0.8 |  |
| C.CP(C)c1cc(C=O)no1 | 89.8 ± 2.1 | 0.1 ± 0.8 | loss of methane |
| COCC(C#CP(C)C)N=O | 102.0 ± 0.8 | 59.8 ± 0.8 |  |

Start: C=C(C)c1cc(COC)no1

| product | barrier (kcal/mol) | reaction energy (kcal/mol) | kind |
|---|---|---|---|
| C=C1C=C(C(=C)C)ON1.C=O | 67.0 ± 0.8 | 36.6 ± 0.8 | loss of formaldehyde |

Start: NCc1cc([N+](=O)[O-])on1

| product | barrier (kcal/mol) | reaction energy (kcal/mol) | kind |
|---|---|---|---|
| NCN=C=CC(=O)[N+](=O)[O-] | 41.3 ± 0.7 | -10.5 ± 0.7 |  |
| NCc1cc(ON=O)on1 | 60.7 ± 0.7 | -6.5 ± 0.7 | [1,2] shift of a group |
| [NH2+]=Cc1cc(N([O-])O)on1 | 118.5 ± 0.8 | 38.1 ± 2.1 | hydrogen shift |

Start: c1ccc(Oc2ccno2)cc1

| product | barrier (kcal/mol) | reaction energy (kcal/mol) | kind |
|---|---|---|---|
| N=C=CC(=O)Oc1ccccc1 | 51.6 ± 2.2 | -20.1 ± 0.8 |  |

Start: CSc1cc(CO)no1

| product | barrier (kcal/mol) | reaction energy (kcal/mol) | kind |
|---|---|---|---|
| CSC(=O)C=C=NCO | 48.1 ± 2.1 | -10.5 ± 0.6 |  |
| CSC1=CC2(CO2)NO1 | 58.0 ± 0.6 | 40.6 ± 0.6 |  |
| CSC(=O)/C=C1\NC1O | 58.5 ± 0.7 | 3.3 ± 0.6 |  |

Start: C=Cc1cc(CO)no1

| product | barrier (kcal/mol) | reaction energy (kcal/mol) | kind |
|---|---|---|---|
| C=Cc1c[c-][nH+]o1.C=O | 57.3 ± 0.6 | 60.6 ± 0.6 | loss of formaldehyde |
| C=Cc1ccno1.C=O | 96.3 ± 0.7 | 20.8 ± 0.6 | loss of formaldehyde |
| C=C[C@@H]1ON=C2CO[C@H]21 | 107.0 ± 0.7 | 56.1 ± 0.6 |  |
| c1c2noc1CCOC2 | 147.2 ± 0.6 | 73.5 ± 0.6 |  |